Loss of hydrogen sulfide, calculated barrier and reaction energy (gas phase, electronic energies; products apart; closed-shell steps only)

(barrier, reaction energy; kJ/mol)
CCC/C(=N/N)C(=S)S | CCCC(=C=S)N=N.S | 216 ± 3 | 153 ± 3
CN/C(S)=C(/C)CS | C=C(C)C(=S)NC.S | 159 ± 2 | -4 ± 2
OC1(S)CCCC(S)=C1F | OC1=CCCC(S)=C1F.S | 211 ± 9 | 80 ± 3
CN[C@]1(CF)C[C@]1(S)CN | CNC1(CF)C=C1CN.S | 361 ± 9 | 187 ± 3
OC1(S)CCCC(S)=C1F | OC1=C(F)C(S)=CCC1.S | 186 ± 3 | 84 ± 3
CCC(F)/C(S)=C\OC | CCC(F)=C=COC.S | 404 ± 3 | 163 ± 3
C/N=C(/C=O)C(O)S | CN=C(C=O)C=O.S | 220 ± 2 | 69 ± 2
OC1(S)CCCC(S)=C1F | OC1=C(F)C(=S)CCC1.S | 194 ± 3 | 62 ± 3
CN(O)OPN(C)C(O)S | CN(O)OPN(C)C=O.S | 135 ± 3 | 6 ± 3
C=C1N=CC(S)(S)CO1 | C=C1N=CC(=S)CO1.S | 186 ± 3 | 65 ± 3
CC1=NCCNC1(S)C(O)=S | CC1=NCC[NH+]=C1C(=O)[S-].S | 86 ± 3 | 74 ± 3
CN[C@]1(CF)C[C@]1(S)CN | CNC1(CF)C/C1=C/N.S | 362 ± 3 | 118 ± 3